Reactions found by calculation (gas phase, no zero-point energy; relative to separate molecules)

reactant: C1=C[C:3]2=[C:4](CS2)O1.CC1C([PH2:2])=[C:1]1C
product: C[C@@H]1C(=[PH:2])[C@@:1]1(C)[C@:3]12C=CO[C@H:4]1CS2
bonds: broken P2-H5; formed C1-C3, H5-C4
barrier: 16.4 ± 0.9 kcal/mol
reaction energy: -47.1 ± 0.9 kcal/mol

reactant: C1SC2=C1O[CH:3]=[CH:4]2.CC1C([CH3:1])=[C:2]1P
product: C[C@H]1C(=[CH2:1])[C@:2]1(P)[C@H:4]1C2=C(CS2)O[CH2:3]1
bonds: broken C1-H5; formed C2-C4, H5-C3
barrier: 39.2 ± 0.9 kcal/mol
reaction energy: -20.9 ± 0.9 kcal/mol

reactant: C1SC2=C1O[CH:3]=[CH:4]2.CC1C([CH3:1])=[C:2]1P
product: C[C@H]1C(=[CH2:1])[C@:2]1(P)[C@@H:4]1C2=C(CS2)O[CH2:3]1
bonds: broken C1-H5; formed C2-C4, H5-C3
barrier: 40.5 ± 0.9 kcal/mol
reaction energy: -21.1 ± 0.9 kcal/mol

reactant: C1SC2=C1O[CH:2]=[CH:3]2.CC1=C([PH2:1])C1C
product: CC1=C([PH:1][C@H:3]2C3=C(CS3)O[CH2:2]2)[C@H]1C
bonds: broken P1-H4; formed P1-C3, H4-C2
barrier: 40.6 ± 2.2 kcal/mol
reaction energy: -16.1 ± 0.9 kcal/mol

reactant: C1=[CH:2]O[C:3]2=C1SC2.CC1=C(P)C1[CH3:1]
product: CC1=C(P)[C@H]1[CH2:1][C@:3]12CSC1=C[CH2:2]O2
bonds: broken C1-H4; formed C1-C3, H4-C2
barrier: 58.4 ± 0.9 kcal/mol
reaction energy: -19.1 ± 0.9 kcal/mol